Loss of hydrogen fluoride, calculated reaction energy (gas phase, no zero-point energy; products apart; closed-shell steps only)

reaction energy in kcal/mol
O=C(F)Cc1cccs1 | F.O=C=Cc1cccs1 | 29.1 ± 0.6
O=C(F)CCO | F.O=C1CCO1 | 16.9 ± 0.4
O=C(F)Cc1ccc(Cl)cc1 | F.O=C=Cc1ccc(Cl)cc1 | 28.0 ± 0.8
CC1(F)N2CCN1CC2 | C=C1N2CCN1CC2.F | 24.8 ± 0.7
CC(C)CC(=O)F | CC1(C)CC1=O.F | 50.3 ± 0.5
COCCC(=O)F | COCC=C=O.F | 31.7 ± 0.5
N=C(F)C(=C=O)C1=CCC1N | F.N#CC(=C=O)C1=CCC1N | 9.4 ± 0.8
C=C1CC(F)(C2CSC2)CO1 | C=C1CC(C2CSC2)=CO1.F | 12.9 ± 0.8
NC(=O)CC(=O)F | F.NC(=O)C=C=O | 27.5 ± 0.5
C[C@H](S)[C@@]1(CC(=O)F)O[C@H]1C | C[C@H](S)[C@@]1(C=C=O)O[C@H]1C.F | 32.2 ± 0.8
CCC(=O)F | CC=C=O.F | 33.2 ± 0.4